Computed barriers and reaction energies (gas phase, no zero-point energy; products apart; closed-shell steps only; machine-learned potential)

C=C(CF)[C:1]1([Cl:2])CN(C)C1=[CH2:3] → C=C(CF)[C:1]1=C([CH2:3][Cl:2])N(C)C1 ([1,3] shift of a group): broken C1–Cl2; formed Cl2–C3; activation energy 198 ± 9 kJ/mol; ΔE +7 ± 3 kJ/mol

CN1C[C:2](Cl)(C(CF)=[CH2:1])[C:3]1=[CH2:4] → CN(C/[C:2](Cl)=C(/CF)[CH3:1])[C:3]#[CH:4] (rearrangement): broken C2–C3, C4–H5; formed C1–H5; activation energy 307 ± 3 kJ/mol; ΔE +78 ± 3 kJ/mol

CN(C)[CH:2]([CH2:1]c1ccncc1)[N:3]=O → CN(C)/[CH:2]=[CH:1]/c1ccncc1.O=[NH:3] (fragmentation): broken C1–H4, C2–N3; formed N3–H4; activation energy 181 ± 4 kJ/mol; ΔE +81 ± 4 kJ/mol

CN(C(Cc1ccncc1)N=[O:1])[CH3:2] → C[N+](C(Cc1ccncc1)[N-][OH:1])=[CH2:2] ([1,5] hydrogen shift): broken C2–H3; formed O1–H3; activation energy 210 ± 9 kJ/mol; ΔE +140 ± 4 kJ/mol

C[N:3]([CH:1](Cc1ccncc1)N=[O:2])[CH3:4] → C[N:3]=[CH2:4].c1cc(C/[CH:1]=N\[OH:2])ccn1 (fragmentation): broken C1–N3, C4–H5; formed O2–H5; activation energy 235 ± 4 kJ/mol; ΔE +3 ± 4 kJ/mol

C[CH2:3][BH:1][CH2:2][SH:4] → C[CH3:3].[BH-:1]1=[CH:2][SH+:4]1 (loss of ethane): broken B1–C3, C2–H5; formed B1–S4, C3–H5; activation energy 232 ± 2 kJ/mol; ΔE +155 ± 1 kJ/mol

C[CH2:3][BH:1][CH2:2][SH:4] → C/[CH:3]=[BH-:1]/[SH+:4][CH3:2] (rearrangement): broken B1–C2, C3–H5; formed B1–S4, C2–H5; activation energy 260 ± 2 kJ/mol; ΔE +110 ± 2 kJ/mol

C[C:3](C)([CH2:2][BH2:1])[CH3:4] → C[C:3](C)=[CH2:2].[BH2:1][CH3:4] (fragmentation): broken B1–C2, C3–C4; formed B1–C4; activation energy 153 ± 2 kJ/mol; ΔE +88 ± 2 kJ/mol

CC(C)(C[BH2:1])[CH3:2] → CC1(C)C[BH:1][CH2:2]1.[H:3][H:4] (loss of hydrogen): broken B1–H3, C2–H4; formed B1–C2, H3–H4; activation energy 175 ± 2 kJ/mol; ΔE +133 ± 2 kJ/mol

C[C:3](C)(C)[CH2:2][BH2:1] → C[C:3](C)(C)[BH:1][CH3:2] (rearrangement): broken B1–H4, C2–C3; formed B1–C3, C2–H4; activation energy 219 ± 2 kJ/mol; ΔE -36 ± 2 kJ/mol

CC(C)([CH2:2][BH2:1])[CH3:3] → CC1(C)[CH2:2][CH2:3]1.[BH3:1] (fragmentation): broken B1–C2, C3–H4; formed B1–H4, C2–C3; activation energy 266 ± 2 kJ/mol; ΔE +168 ± 2 kJ/mol

B[CH2:1][C:2](C)(C)[CH3:3] → B[CH:1]=[C:2](C)C.[CH4:3] (loss of methane): broken C1–H4, C2–C3; formed C3–H4; activation energy 383 ± 9 kJ/mol; ΔE +62 ± 2 kJ/mol